Easiest reactions found, calculated (electronic energies, gas phase; reactants and products apart; machine-learned potential)

N#CC1NCCCC1=O
→ O=C1C=NCCC1.[C-]#[NH+]: Ea = 53.4 ± 0.7 kcal/mol; ΔE = 35.9 ± 0.6 kcal/mol
→ N#C[C@H]1N2CCC[C@]12O: Ea = 68.1 ± 0.6 kcal/mol; ΔE = 18.4 ± 0.6 kcal/mol
→ N#CC1NCCC=C1O: Ea = 73.6 ± 0.6 kcal/mol; ΔE = 10.7 ± 0.6 kcal/mol  ([1,3] hydrogen shift)
→ N=C=CC(=O)CCC=N: Ea = 74.8 ± 0.6 kcal/mol; ΔE = 25.2 ± 0.6 kcal/mol
→ C=CCC(=O)C(N)C#N: Ea = 79.5 ± 0.6 kcal/mol; ΔE = 15.5 ± 0.6 kcal/mol
→ N=C=CNCCC=C=O: Ea = 81.2 ± 0.6 kcal/mol; ΔE = 52.0 ± 0.6 kcal/mol
→ N#C/C=N\CCCC=O: Ea = 88.1 ± 2.1 kcal/mol; ΔE = 18.4 ± 0.6 kcal/mol
→ N=C1[C@H]2CN[C@@H]1C(=O)C2: Ea = 100.3 ± 0.7 kcal/mol; ΔE = 11.1 ± 0.6 kcal/mol

---

C#[N+][O-].N#CCC1CS1
→ c1noc(CC2CS2)n1: Ea = 14.8 ± 0.6 kcal/mol; ΔE = -53.5 ± 0.6 kcal/mol  ([3+2] cycloaddition)
→ C#N.N#CCC1CS1=O: Ea = 50.5 ± 0.6 kcal/mol; ΔE = -33.3 ± 0.6 kcal/mol  (substitution at oxygen)